Calculated relative energies of isomers, eV (gas phase, no zero-point energy; best shapes found; machine-learned potential, ±0.03 eV)

isomer,energy
C=C(CC)CC(=O)Cl,0.00
CCC1(Cl)CC(=O)C1,0.29
CCC(C)(Cl)C=C=O,0.33

isomer,energy
C/C(CC(=O)C#N)=C(/O)Br,0.00
C/C(CC(=O)Br)=N\C=C=O,0.08
C/C(CC(=O)Br)=[NH+]\C#C[O-],1.29
C[C@]1(N=C=C=O)C[C@]1(O)Br,2.36

isomer,energy
CC1=CCC=C1C(C)(F)F,0.00
CC1=C(C(C)(F)F)CC=C1,0.04
CC1=C(C(C)(F)F)C=CC1,0.06

isomer,energy
COC(O)C=N,0.00
COC/C=N/O,1.36
CO/C=C/NO,1.85

isomer,energy
CNC[C@]1(C)OCOC[C@H]1O,0.00
CNCC(C)C(=O)COCO,0.19
CNC/C(C)=C(\O)COCO,0.53

isomer,energy
CBC(CC)CCN[SiH3],0.00
C=C([BH-](C)[NH2+]C)C(C)[SiH3],0.24
CB[C@H](CCN)[C@H](C)[SiH3],0.63
CB[SiH2]C(C)CCCN,0.83